Computed reactant, transition state and product (electronic energies, gas phase; ±4 kJ/mol)

CSC(=O)CCC(=O)C(F)(F)F → CSC1(O)CC=C(C(F)(F)F)O1

Reactant (Å):
O -0.121 -1.370 0.487
C 0.867 -0.677 0.437
C 1.140 0.291 -0.698
C -0.118 0.559 -1.498
C -1.143 1.294 -0.677
O -0.937 1.795 0.395
S 2.139 -0.723 1.656
C 1.464 -2.019 2.702
C -2.544 1.405 -1.314
F -2.448 1.984 -2.519
F -3.068 0.190 -1.490
F -3.371 2.117 -0.574
H 1.555 1.211 -0.288
H 1.905 -0.157 -1.335
H 0.099 1.163 -2.381
H -0.565 -0.371 -1.851
H 0.497 -1.716 3.088
H 2.170 -2.157 3.517
H 1.362 -2.939 2.134

Transition state (Å), 180 kJ/mol above it:
O 0.185 -1.393 -0.026
C 1.042 -0.492 0.255
C 1.246 0.586 -0.773
C -0.069 0.728 -1.482
C -1.079 1.102 -0.601
O -0.943 1.103 0.643
S 1.976 -0.592 1.651
C 1.236 -2.028 2.448
C -2.465 1.448 -1.146
F -2.524 1.395 -2.483
F -3.390 0.603 -0.676
F -2.824 2.679 -0.780
H 1.586 1.489 -0.263
H 2.038 0.240 -1.443
H -0.134 0.839 -2.550
H -0.301 -0.944 -0.834
H 0.176 -1.843 2.591
H 1.735 -2.126 3.408
H 1.394 -2.917 1.848

Product (Å), at 67 kJ/mol:
O 0.931 -1.998 0.080
C 0.763 -0.624 0.020
C 1.318 0.065 -1.246
C 0.174 0.939 -1.665
C -0.875 0.615 -0.918
O -0.666 -0.368 0.005
S 1.520 0.132 1.465
C 0.587 -0.712 2.753
C -2.260 1.169 -0.936
F -2.386 2.079 -1.901
F -3.166 0.212 -1.151
F -2.569 1.753 0.222
H 2.228 0.618 -1.021
H 1.562 -0.688 -1.997
H 0.180 1.675 -2.450
H 0.298 -2.393 -0.528
H -0.473 -0.497 2.651
H 0.947 -0.316 3.699
H 0.769 -1.781 2.709

Changing bonds at start, saddle and product (Å; atoms numbered as listed): C4–H16 1.09, 1.81, 3.52; O1–H16 2.58, 1.04, 0.96; C2–O6 3.06, 2.58, 1.45


O=N[C@@H]1N[C@H]1OO → O=C/[NH+]=C\N=O.[OH-] (loss of hydroxide)

Reactant (Å):
O 2.816 -0.899 -1.022
N 2.214 -0.115 -0.324
C 0.797 -0.064 -0.653
N 0.181 1.232 -0.366
C -0.136 0.111 0.482
O -1.328 -0.566 0.292
O -2.340 0.245 0.965
H 0.492 -0.655 -1.508
H -0.574 1.389 -1.026
H 0.210 0.178 1.503
H -2.649 -0.392 1.621

Transition state (Å), 98 kJ/mol above it:
O 2.862 -1.019 -0.880
N 2.271 -0.107 -0.318
C 0.916 -0.035 -0.713
N 0.187 1.078 -0.274
C -0.082 0.061 0.732
O -1.107 -0.653 0.642
O -2.593 0.641 0.764
H 0.570 -0.717 -1.483
H -0.666 1.183 -0.815
H 0.527 0.137 1.626
H -3.203 -0.105 0.682

Product (Å), at -119 kJ/mol:
O 3.306 -0.504 -0.511
N 2.155 -0.219 -0.183
C 1.071 -0.137 -0.861
N -0.142 0.092 -0.213
C -0.451 -0.415 1.009
O -1.480 -0.159 1.607
O -2.756 1.479 -0.271
H 1.079 -0.259 -1.935
H -0.839 0.686 -0.647
H 0.314 -1.089 1.408
H -2.575 0.987 0.561

Changing bonds at start, saddle and product (Å; atoms numbered as listed): C3–C5 1.48, 1.76, 2.43; O6–O7 1.46, 1.97, 2.80


C#CCO.C=C[O-] → C=CO.[C-]#CCO (hydrogen transfer between molecules)

Reactant (Å):
C -0.085 -0.749 -0.375
C -1.080 -1.304 -0.791
C -2.293 -2.000 -1.205
O -2.749 -2.931 -0.217
H 0.844 -0.241 0.003
H -3.091 -1.279 -1.398
H -2.119 -2.558 -2.126
H -2.206 -2.775 0.557
C 2.483 2.875 1.191
C 1.771 1.798 0.741
O 2.155 0.585 0.576
H 3.525 2.784 1.472
H 1.999 3.839 1.269
H 0.712 2.020 0.485

Transition state (Å), 12 kJ/mol above it:
C -0.063 -0.647 -0.458
C -1.064 -1.241 -0.850
C -2.252 -2.010 -1.197
O -2.634 -2.913 -0.143
H 1.076 -0.015 0.041
H -3.102 -1.350 -1.393
H -2.084 -2.607 -2.097
H -1.989 -2.755 0.549
C 2.376 2.792 1.247
C 1.638 1.806 0.687
O 2.003 0.564 0.501
H 3.379 2.608 1.606
H 1.957 3.783 1.342
H 0.625 2.050 0.347

Product (Å), at 9 kJ/mol:
C -0.089 -0.709 -0.363
C -1.096 -1.268 -0.808
C -2.291 -1.993 -1.225
O -2.745 -2.911 -0.210
H 1.244 -0.001 0.200
H -3.115 -1.306 -1.437
H -2.104 -2.574 -2.132
H -2.110 -2.800 0.502
C 2.411 2.820 1.176
C 1.656 1.801 0.729
O 2.067 0.554 0.574
H 3.448 2.677 1.447
H 1.974 3.803 1.265
H 0.613 1.974 0.461

Bond lengths, start to saddle to product (Å; atoms in order): C1–H5 1.12, 1.39, 1.61; H5–O11 1.65, 1.19, 1.06